Isomers by computed energy, kJ/mol (gas phase, electronic energies; best shapes found; from a machine-learned potential, ±3 kJ/mol)

isomer,energy
C/C=C1\SCC[SiH](C)N1C,0
C/C=C1/SCC[SiH](C)N1C,14
C=C[SiH](C)N(C)C(=S)CC,21
CCC1SCC=[Si](C)N1C,109